Easiest calculated reactions found for NCc1ccc[nH]1, by partner (electronic energies, gas phase; relative to separate molecules; products apart, ions in contact; machine-learned potential, ±0.7 kcal/mol)

- borane → BC1(CN)CC=CN1 (barrier 7.9 kcal/mol, reaction energy -6.5 kcal/mol)
- methylborane → CB[C@H]1C=CN[C@@H]1CN (barrier 8.9 kcal/mol, reaction energy -10.2 kcal/mol)
- hydrogen bromide → NCC1=[NH+]CC=C1.[Br-] (barrier 13.4 kcal/mol, reaction energy 0.8 kcal/mol)
- dimethylborane → CB(C)n1cccc1CN.[H][H] (barrier 20.9 kcal/mol, reaction energy -18.8 kcal/mol)
- formic acid → NCC1=CCC(OC=O)N1 (barrier 29.7 kcal/mol, reaction energy 3.7 kcal/mol)
- isoprene → C=C[C@]1(C)C[C@@]2(CN)C=C[C@@H]1N2 (barrier 29.7 kcal/mol, reaction energy 0.4 kcal/mol)
- hydroxyborane → NCc1cccn1BO.[H][H] (barrier 31.0 kcal/mol, reaction energy -18.8 kcal/mol)
- imidazole → NC[C@]12C=C[C@H](N1)[C@H]1NC=N[C@H]12 (barrier 39.4 kcal/mol, reaction energy 13.4 kcal/mol)
- phenol → NC[C@]1([C@@H]2C=CC=CC2=O)CC=CN1 (barrier 39.8 kcal/mol, reaction energy 18.8 kcal/mol)
- phosphine → NCC1(P)C=CCN1 (barrier 44.5 kcal/mol, reaction energy 5.0 kcal/mol)